[1,2] hydrogen shift, calculated barrier and reaction energy (gas phase, no zero-point energy; closed-shell steps only; machine-learned potential)

(barrier, reaction energy; kcal/mol)
C1=NN[SiH2]C1 → [C]1C[SiH2]NN1: 76.2 ± 0.3, 40.5 ± 0.3
SC1=C(Cl)SC1 → [S-]C1C[S+]=C1Cl: 42.5 ± 0.4, 40.8 ± 2.0
CCN(C)CC1=C(C)CO1 → CCN(C)CC1=[O+][CH-]C1C: 67.2 ± 0.7, 46.7 ± 0.7
C#C/C(C)=C\N=N/C → C#CC(C)C#[N+][N-]C: 64.0 ± 0.6, 17.2 ± 0.6
FC1=CN=[PH]=C1F → Fc1c[nH]pc1F: 26.9 ± 0.5, -18.4 ± 0.5
FC1=CN=[PH]=C1F → FC1=CN=PC1F: 23.3 ± 0.5, 7.9 ± 0.5
C[C@H](O)O[C@](C)(/C=N/O)CF → C[C@H](O)O[C@](C)(/C=[NH+]/[O-])CF: 59.0 ± 0.8, 13.2 ± 0.8
C=C(/C(=N/S)C(F)=S)C(C)O → C=C(/C([NH+]=S)=C(\F)[S-])C(C)O: 50.6 ± 0.8, -1.7 ± 0.8
[C-]#[N+]CC(O)(Cl)C=O → [C-]#[N+]CC(O)(Cl)[C]O: 83.4 ± 0.6, 50.4 ± 0.6
CCc1cco[siH]1 → CCC1C=C[O+]=[Si-]1: 14.3 ± 0.5, -6.2 ± 0.5